Lowest calculated barriers found (electronic energies, gas phase; relative to the pair in contact; products in contact; closed-shell steps only; from a machine-learned potential)

Reactions of COC(=O)CN=C=S.[Cl-]

| product | barrier (kcal/mol) | reaction energy (kcal/mol) | kind |
|---|---|---|---|
| CCl.O=C([O-])CN=C=S | 62.8 ± 0.6 | 2.8 ± 0.6 | substitution at carbon |
| CO[C-]=O.S=C=NCCl | 70.0 ± 0.7 | 65.2 ± 0.7 | substitution at carbon |

Reactions of C[S-].S=C=NCCl

| product | barrier (kcal/mol) | reaction energy (kcal/mol) | kind |
|---|---|---|---|
| CSCN=C=S.[Cl-] | 5.0 ± 0.5 | -35.8 ± 0.5 | substitution at carbon |
| CSCCl.N#C[S-] | 19.3 ± 0.5 | -33.6 ± 0.5 | substitution at carbon |

Reactions of C=CCCN=C=S.[Cl-]

| product | barrier (kcal/mol) | reaction energy (kcal/mol) | kind |
|---|---|---|---|
| C=CCCCl.N#C[S-] | 24.6 ± 0.6 | -0.8 ± 0.6 | substitution at carbon |
| C=CC(Cl)C/N=C/[S-] | 56.9 ± 0.6 | 23.8 ± 0.6 | addition |

Reactions of FCN=C=S.[F-]

| product | barrier (kcal/mol) | reaction energy (kcal/mol) | kind |
|---|---|---|---|
| FC/N=C(\F)[S-] | 3.0 ± 0.4 | -15.9 ± 0.5 | addition |
| FCF.N#C[S-] | 15.4 ± 0.4 | -28.5 ± 0.5 | substitution at carbon |
| F.FC1N=C1[S-] | 27.1 ± 0.4 | -7.2 ± 0.5 |  |

Reactions of C[O-].S=C=NCC1CC1

| product | barrier (kcal/mol) | reaction energy (kcal/mol) | kind |
|---|---|---|---|
| CO/C([S-])=N\CC1CC1 | 5.5 ± 0.6 | -30.1 ± 0.7 | addition |
| CO.S=C=NC[C-]1CC1 | 10.8 ± 0.6 | 10.2 ± 0.6 | hydrogen transfer between molecules |
| COCC1CC1.N#C[S-] | 13.0 ± 0.6 | -44.8 ± 0.6 | substitution at carbon |
| C=O.[S-]/C=N/CC1CC1 | 17.4 ± 0.6 | -17.1 ± 0.7 | hydrogen transfer between molecules |
| [CH2-]CC(CN=C=S)OC | 38.6 ± 0.7 | 14.1 ± 0.7 |  |

Reactions of O=CCN=C=S.[Br-]

| product | barrier (kcal/mol) | reaction energy (kcal/mol) | kind |
|---|---|---|---|
| N#C[S-].O=CCBr | 25.0 ± 0.5 | 9.3 ± 0.7 | substitution at carbon |

Reactions of S=C=NCc1cccs1.[CH2-]C#N

| product | barrier (kcal/mol) | reaction energy (kcal/mol) | kind |
|---|---|---|---|
| CC#N.S=[C-]N=Cc1cccs1 | 6.0 ± 0.8 | -13.2 ± 0.8 | hydrogen transfer between molecules |
| CC#N.S=[C-]/N=C\c1cccs1 | 6.1 ± 0.8 | -13.2 ± 0.8 | hydrogen transfer between molecules |
| C=C[N-]C1C=CS/C1=C\N=C=S | 59.6 ± 1.0 | 21.3 ± 0.8 | addition |

Reactions of CC(C)CN=C=S.[Cl-]

| product | barrier (kcal/mol) | reaction energy (kcal/mol) | kind |
|---|---|---|---|
| CC(C)CCl.N#C[S-] | 26.8 ± 0.6 | 0.1 ± 0.6 | substitution at carbon |
| C=C(C)C.N=C=S.[Cl-] | 49.9 ± 0.6 | 1.6 ± 0.6 |  |
| CC(C)C1NC1=S.[Cl-] | 57.8 ± 0.6 | 25.8 ± 0.6 |  |

Reactions of NCCN=C=S.[BH4-]

| product | barrier (kcal/mol) | reaction energy (kcal/mol) | kind |
|---|---|---|---|
| B.NCC/N=C/[S-] | 16.0 ± 0.5 | 12.5 ± 0.5 | hydrogen transfer between molecules |
| B.CCN.N#C[S-] | 29.4 ± 0.5 | -5.0 ± 0.5 |  |
| [BH3-]NCCN=C=S.[H][H] | 69.6 ± 0.5 | 4.4 ± 0.5 |  |

Reactions of CC(=O)CCN=C=S.[Cl-]

| product | barrier (kcal/mol) | reaction energy (kcal/mol) | kind |
|---|---|---|---|
| CC(=O)CCCl.N#C[S-] | 25.9 ± 0.6 | -0.2 ± 0.7 | substitution at carbon |
| C=CC(C)=O.N=C=S.[Cl-] | 38.5 ± 0.6 | 3.2 ± 0.6 |  |

Reactions of S=C=NCc1ccc(Cl)cc1.[O-]O

| product | barrier (kcal/mol) | reaction energy (kcal/mol) | kind |
|---|---|---|---|
| OO/C([S-])=N\Cc1ccc(Cl)cc1 | 7.8 ± 0.9 | -30.9 ± 0.9 | addition |

Reactions of O=[N+]([O-])c1ccc(CN=C=S)cc1.[OH-]

| product | barrier (kcal/mol) | reaction energy (kcal/mol) | kind |
|---|---|---|---|
| O.[O-][N+]([O-])=C1C=C=C(CN=C=S)C=C1 | 6.8 ± 1.0 | 4.1 ± 1.0 | hydrogen transfer between molecules |